Computed reactions, easiest found (electronic energies, gas phase; relative to separate molecules; closed-shell steps only; ±0.8 kcal/mol)

reaction, barrier, reaction energy (kcal/mol)
C=CCC(C)=N.N[C@H]1C[C@H](Br)C1>>C=CC[C@@](C)(N)N[C@H]1C[C@H](Br)C1  45  -13
C=C(C=O)CP.FN1CCCC1>>O/C=C(/CP)CC1CCCN1F  60  -17
C=C(C=O)CP.FN1CCCC1>>O=C[C@@H](CP)C[C@@H]1CCN(F)C1  81  -18